Computed reactions, easiest found (electronic energies, gas phase; products apart; closed-shell steps only)

{"reactant": "CSOCC#CO", "reactions_kcal_mol": [{"product": "C=C=C=O.CSO", "barrier": 48.7, "reaction_energy": -0.1, "error": 0.5}, {"product": "C=S.OC#CCO", "barrier": 55.9, "reaction_energy": 11.1, "error": 0.5}, {"product": "CSOCC=C=O", "barrier": 61.7, "reaction_energy": -31.7, "error": 0.5}]}

{"reactant": "C/C(SSCF)=C(/Br)CC=N", "reactions_kcal_mol": [{"product": "CC(=S)C(Br)CC=N.FC=S", "barrier": 43.3, "reaction_energy": 17.5, "error": 0.8}]}

{"reactant": "CCCOC(F)OC", "reactions_kcal_mol": [{"product": "CCCOC.O=CF", "barrier": 69.0, "reaction_energy": 8.7, "error": 0.6}, {"product": "CCCOC=O.CF", "barrier": 80.3, "reaction_energy": 1.9, "error": 0.6, "type": "loss of fluoromethane"}, {"product": "C.CCC=O.O=CF", "barrier": 88.4, "reaction_energy": 6.7, "error": 0.6}, {"product": "CCC.COC(=O)F", "barrier": 93.0, "reaction_energy": -10.6, "error": 0.6}, {"product": "C.CCCOC(=O)F", "barrier": 95.4, "reaction_energy": -15.8, "error": 2.1, "type": "loss of methane"}]}